Lowest calculated barriers found (electronic energies, gas phase; reactants and products apart; closed-shell steps only; from a machine-learned potential)

{"reactant": "CCC(F)(CN)N([SiH3])C=O", "reactions_kj_mol": [{"product": "CC[C@]1(F)CN[C@@H](O)N1[SiH3]", "reaction_energy": 9, "barrier": 180, "error": 3}, {"product": "CC/C(CN)=N/[SiH3].O=CF", "reaction_energy": 107, "barrier": 198, "error": 3}, {"product": "CCC(F)(CN[SiH3])/N=C/O", "reaction_energy": 30, "barrier": 199, "error": 3}, {"product": "CC/C(F)=C/N.O/C=N/[SiH3]", "reaction_energy": 124, "barrier": 266, "error": 3}, {"product": "C/C=C(\\F)CN.O/C=N/[SiH3]", "reaction_energy": 136, "barrier": 268, "error": 3}]}

{"reactant": "CCC1COCC1(C)C", "reactions_kj_mol": [{"product": "C=C(CC)C(C)(C)CO", "reaction_energy": 38, "barrier": 358, "error": 2}, {"product": "CCC(C=O)C(C)(C)C", "reaction_energy": -7, "barrier": 383, "error": 8}, {"product": "C.CCC1COC=C1C", "reaction_energy": 69, "barrier": 385, "error": 8, "type": "loss of methane"}, {"product": "CCC(C)C(C)(C)C=O", "reaction_energy": -8, "barrier": 398, "error": 8}]}

{"reactant": "COC(=C=CC[SiH3])CS", "reactions_kj_mol": [{"product": "COC1(/C=C\\C[SiH3])CS1", "reaction_energy": -51, "barrier": 126, "error": 3}, {"product": "COC1(/C=C/C[SiH3])CS1", "reaction_energy": -60, "barrier": 126, "error": 3}, {"product": "C=S.COC#CCC[SiH3]", "reaction_energy": 168, "barrier": 210, "error": 3}, {"product": "C=O.[SiH3]CCC#CCS", "reaction_energy": 63, "barrier": 218, "error": 3, "type": "loss of formaldehyde"}]}

{"reactant": "COC(F)C=N.ONC/C=C/Br", "reactions_kj_mol": [{"product": "CO/C(F)=C/NC(Br)CCNO", "reaction_energy": -79, "barrier": 185, "error": 4, "type": "addition"}]}

{"reactant": "C=CC#COC(=N)N", "reactions_kj_mol": [{"product": "C=CC=C=O.N#CN", "reaction_energy": -58, "barrier": 103, "error": 2}, {"product": "C=CC#COC#N.N", "reaction_energy": 155, "barrier": 303, "error": 2, "type": "loss of ammonia"}, {"product": "N=C1[NH2+]CC=C=[C-]O1", "reaction_energy": 262, "barrier": 365, "error": 2, "type": "ring closure (ring of 7)"}]}

{"reactant": "C/C=C1/COC(O)O1", "reactions_kj_mol": [{"product": "C/C=C(\\O)COC=O", "reaction_energy": -33, "barrier": 170, "error": 1}, {"product": "CCC(=O)COC=O", "reaction_energy": -63, "barrier": 180, "error": 1}, {"product": "C/C=C(/CO)OC=O", "reaction_energy": -4, "barrier": 180, "error": 1}]}

{"reactant": "CN(C)[C@H](N)[C@@](C)(O)Cl", "reactions_kj_mol": [{"product": "CC(=O)C(N)N(C)C.Cl", "reaction_energy": 44, "barrier": 168, "error": 3, "type": "loss of hydrogen chloride"}, {"product": "C=C(O)C(N)N(C)C.Cl", "reaction_energy": 101, "barrier": 169, "error": 3, "type": "loss of hydrogen chloride"}, {"product": "C/C(O)=C(/N)N(C)C.Cl", "reaction_energy": 77, "barrier": 179, "error": 3, "type": "loss of hydrogen chloride"}, {"product": "CC(O)(Cl)C=N.CNC", "reaction_energy": 82, "barrier": 238, "error": 3, "type": "loss of dimethylamine"}, {"product": "C/C(Cl)=C(\\N)N(C)C.O", "reaction_energy": 77, "barrier": 361, "error": 3, "type": "loss of water"}, {"product": "CC(=O)Cl.CN(C)CN", "reaction_energy": 51, "barrier": 372, "error": 3}]}

{"reactant": "C=C(OCC)OCC", "reactions_kj_mol": [{"product": "C=C.CCOC(C)=O", "reaction_energy": -36, "barrier": 174, "error": 1, "type": "loss of ethylene"}, {"product": "CCCC(=O)OCC", "reaction_energy": -143, "barrier": 283, "error": 8, "type": "[1,3] shift of a group"}, {"product": "C#COCC.CCO", "reaction_energy": 197, "barrier": 360, "error": 1, "type": "loss of ethanol"}]}

{"reactant": "C#CCBN=C.N=CN", "reactions_kj_mol": [{"product": "C=NBC/C=C/NC=N", "reaction_energy": -129, "barrier": 173, "error": 3, "type": "addition"}, {"product": "C=NBC=C=CNCN", "reaction_energy": -31, "barrier": 190, "error": 3, "type": "addition"}, {"product": "C=NBC/C(C=N)=C/N", "reaction_energy": -130, "barrier": 256, "error": 3}]}

{"reactant": "C#CC1=NCNC1", "reactions_kj_mol": [{"product": "C#CC#N.C=[NH+][CH2-]", "reaction_energy": 226, "barrier": 233, "error": 2, "type": "retro-[3+2] cycloaddition"}, {"product": "C#CC(C=N)N=C", "reaction_energy": 77, "barrier": 279, "error": 2}, {"product": "C=C=C1CNC=N1", "reaction_energy": -34, "barrier": 359, "error": 2, "type": "[1,5] hydrogen shift"}]}

{"reactant": "CC(F)CC=C=CN", "reactions_kj_mol": [{"product": "CC(F)C/C=C/C=N", "reaction_energy": -80, "barrier": 213, "error": 2, "type": "[1,3] hydrogen shift"}, {"product": "CC(F)C/C=C\\C=N", "reaction_energy": -71, "barrier": 225, "error": 2, "type": "[1,3] hydrogen shift"}, {"product": "C/C=C/C=C=CN.F", "reaction_energy": 47, "barrier": 247, "error": 2, "type": "loss of hydrogen fluoride"}, {"product": "C=CCC=C=CN.F", "reaction_energy": 73, "barrier": 250, "error": 2, "type": "loss of hydrogen fluoride"}, {"product": "C/C=C\\C=C=CN.F", "reaction_energy": 52, "barrier": 252, "error": 2, "type": "loss of hydrogen fluoride"}, {"product": "C#CCN.C=C(C)F", "reaction_energy": 114, "barrier": 265, "error": 2}]}

{"reactant": "C/C=C\\C(C#N)O/C=C/C=O", "reactions_kj_mol": [{"product": "CC(/C=C/C#N)C(C=O)C=O", "reaction_energy": -71, "barrier": 114, "error": 3, "type": "[3,3] sigmatropic shift"}, {"product": "C/C=C\\C=C=NC(C=O)C=O", "reaction_energy": 49, "barrier": 155, "error": 3, "type": "[3,3] sigmatropic shift"}, {"product": "C/C=C\\C=C=N.O=C=CC=O", "reaction_energy": 86, "barrier": 231, "error": 3}, {"product": "C#N.C=C/C=C/O/C=C/C=O", "reaction_energy": 81, "barrier": 244, "error": 3, "type": "loss of hydrogen cyanide"}, {"product": "C=C[C@H]1C(=N)[C@@H]1O/C=C/C=O", "reaction_energy": 150, "barrier": 279, "error": 3}]}